Calculated reactions, lowest barriers found (gas phase, electronic energies; products apart, ions in contact; from a machine-learned potential)

NCC/C([O-])=C/C(=O)CO
  NCCC1([O-])CC(=O)CO1   activation energy 36 ± 1 kcal/mol   ΔE +20 ± 1 kcal/mol
  NC/C=C(\[O-])CC(=O)CO   activation energy 71 ± 1 kcal/mol   ΔE +12 ± 1 kcal/mol
  NCCC(=O)C/C([O-])=C/O   activation energy 75 ± 1 kcal/mol   ΔE +18 ± 1 kcal/mol
  NCC/C([O-])=C1\CC1=O.O   activation energy 95 ± 1 kcal/mol   ΔE +41 ± 1 kcal/mol
  C=C.N/C([O-])=C/C(=O)CO   activation energy 108 ± 1 kcal/mol   ΔE +23 ± 1 kcal/mol

* * *

[NH2+]=C1C=CC(=CO[O-])C=C1
  Nc1ccc(C2OO2)cc1   activation energy 16 ± 1 kcal/mol   ΔE -18 ± 1 kcal/mol
  NC1=C[C@@H]2O[C@]2(C=O)C=C1   activation energy 54 ± 2 kcal/mol   ΔE -45 ± 1 kcal/mol

* * *

CCSC1=C(N)OCC(O)=N1
  C=C(O)/N=C(/SCC)C(N)=O   activation energy 32 ± 1 kcal/mol   ΔE -2 ± 1 kcal/mol
  C=C.NC1OCC(O)=NC1=S   activation energy 53 ± 1 kcal/mol   ΔE +27 ± 1 kcal/mol
  CC.N=C1OCC(O)=NC1=S   activation energy 60 ± 2 kcal/mol   ΔE +15 ± 1 kcal/mol
  CCSC1=C([NH-])[OH+]CC(O)=N1   activation energy 66 ± 1 kcal/mol   ΔE +60 ± 1 kcal/mol
  N[C@@]12CCSC1=N[C@@H](O)CO2   activation energy 74 ± 1 kcal/mol   ΔE -6 ± 1 kcal/mol
  CCSC1=NC(=O)COC1N   activation energy 78 ± 1 kcal/mol   ΔE -3 ± 1 kcal/mol

* * *

C=C(O)P1CNC1
  C=[NH+]C[P-]C(=C)O   activation energy 37 ± 2 kcal/mol   ΔE +30 ± 1 kcal/mol
  C=C([O-])[PH+]1CNC1   activation energy 51 ± 1 kcal/mol   ΔE +26 ± 1 kcal/mol
  CC(=O)P1CNC1   activation energy 57 ± 1 kcal/mol   ΔE -12 ± 1 kcal/mol